Easiest reactions found, calculated (gas phase, electronic energies; products apart; ±0.8 kcal/mol)

{
 "reactant": "CC(C[Si](C)(C)C)OC(=O)C[SiH3]",
 "reactions_kcal_mol": [
  {
   "product": "C/C=C/[Si](C)(C)C.O=C(O)C[SiH3]",
   "barrier": 45.5,
   "reaction_energy": 17.1
  },
  {
   "product": "C=CC[Si](C)(C)C.O=C(O)C[SiH3]",
   "barrier": 47.7,
   "reaction_energy": 18.5
  },
  {
   "product": "CC(O)C[Si](C)(C)C.O=C=C[SiH3]",
   "barrier": 74.2,
   "reaction_energy": 33.6
  }
 ]
}